Computed reactions, easiest found (gas phase, electronic energies; reactants and products apart)

product, barrier, reaction energy (kcal/mol)

# C=CC(O)Cl
C=CC=O.Cl	29 ± 1	+7 ± 1  (loss of hydrogen chloride)
O/C=C/CCl	41 ± 1	-1 ± 1  ([1,3] shift of a group)
O[C@@H]1C[C@H]1Cl	53 ± 1	+11 ± 1
C=C=CO.Cl	54 ± 1	+32 ± 1  (loss of hydrogen chloride)
C[C@@H]1O[C@@H]1Cl	69 ± 1	+10 ± 1
C[C@@H]1O[C@H]1Cl	72 ± 1	+10 ± 1
OC/C=C/Cl	72 ± 1	+4 ± 1  ([1,3] shift of a group)
C=C=CCl.O	85 ± 1	+29 ± 1  (loss of water)
C=CC(=O)Cl.[H][H]	90 ± 1	+16 ± 1  (loss of hydrogen)

* * *

# O[C@@H](Cl)[C@H]1CO1
Cl.O=CC1CO1	36 ± 1	+11 ± 1  (loss of hydrogen chloride)
Cl.O/C=C1\CO1	61 ± 1	+32 ± 1  (loss of hydrogen chloride)
OC/C=C(\O)Cl	70 ± 1	-13 ± 1
C=C(O)Cl.C=O	76 ± 1	+8 ± 1  (loss of formaldehyde)
C1CO1.O=CCl	82 ± 1	+14 ± 1

* * *

# COC(C)(F)C(Cl)=C=O
COC(=O)/C(Cl)=C(\C)F	40 ± 1	-20 ± 1  ([1,3] shift of a group)
C[C@@]1(F)OC[C@@]1(Cl)C=O	50 ± 1	-6 ± 1
C/C(F)=C(\Cl)C=O.C=O	53 ± 1	+12 ± 1  (loss of formaldehyde)
C[C@@]1(F)OC[C@]1(Cl)C=O	55 ± 1	-7 ± 1
CO[C@@]1(F)C[C@]1(Cl)C=O	65 ± 2	+10 ± 1

* * *

# C=P.O=C(F)Cc1cccs1
O=C(F)/C=C1/SC=CC1CP	26 ± 1	-12 ± 1  (addition)
CPO/C(F)=C/c1cccs1	27 ± 1	-15 ± 1  (addition)
O=C(CPF)Cc1cccs1	33 ± 1	-37 ± 1
C=POC(F)Cc1cccs1	45 ± 1	-18 ± 1  (addition)
C=PC(O)(F)Cc1cccs1	46 ± 1	-5 ± 1  (addition)
C=PF.O=CCc1cccs1	46 ± 1	-11 ± 1